Easiest reactions found, calculated (gas phase, no zero-point energy; reactants and products apart; ±0.6 kcal/mol)

# C=C(S)C(=S)/N=C/C

| product | barrier (kcal/mol) | reaction energy (kcal/mol) |
|---|---|---|
| C=C1SC(C)NC1=S | 34.1 | -23.1 |
| C=C=S.CCN=C=S | 56.0 | 14.1 |
| C/C=N/C(=S)C(C)=S | 58.9 | -0.8 |

* * *

# C1=NPCC1.CC(=N)C#CBr

| product | barrier (kcal/mol) | reaction energy (kcal/mol) |
|---|---|---|
| C[C@H](C#CBr)N[C@@H]1CCP=N1 | 21.1 | -11.6 |
| C=C(C#CBr)NC1CCPN1 | 26.9 | -14.4 |